Computed reactions and their energies (electronic energies, gas phase; reactants and products apart; closed-shell steps only)

Reactions of O=CCCC=O
  OC1CC=CO1   ΔE +13 ± 1 kJ/mol
  O=C1CCCO1   ΔE -84 ± 1 kJ/mol
  O=CC/C=C/O   ΔE +41 ± 1 kJ/mol  ([1,3] hydrogen shift)
  O=COC1CC1   ΔE +39 ± 1 kJ/mol
  C1O[C@@H]2C[C@H]1O2   ΔE +124 ± 1 kJ/mol

Reactions of CC(=O)C1N=N1.NOC(O)O
  CC(O)(NOC(O)O)C1N=N1   ΔE -48 ± 3 kJ/mol  (addition)

Reactions of C=C(S)C12CN1O2
  C=NC(=O)C(=C)S   ΔE -298 ± 2 kJ/mol
  C=C(S)C(=C)N=O   ΔE -81 ± 2 kJ/mol

Reactions of C/C=C1\C[C@@H](Cl)C[C@]1(C)ON
  CCC1=C(C)CC(Cl)C1.N=O   ΔE +108 ± 3 kJ/mol

Reactions of CCC=C=S.C[C@@H]1C[C@]1(P)S
  CC/C=C/SP[C@]1(S)C[C@H]1C   ΔE -161 ± 3 kJ/mol  (addition)
  CC[C@H](C=S)P[C@]1(S)C[C@H]1C   ΔE -119 ± 3 kJ/mol  (addition)
  CC[C@@H](C=S)P[C@]1(S)C[C@H]1C   ΔE -116 ± 3 kJ/mol  (addition)
  CC[C@H]1C(=S)[C@H](C)C[C@]1(P)S   ΔE -216 ± 3 kJ/mol
  CC/C=C(\S)[C@@]1(C)C[C@]1(P)S   ΔE -112 ± 3 kJ/mol  (addition)

Reactions of CCC(=O)OBr.CNOCF
  CCC(=O)N(C)OCF.OBr   ΔE +5 ± 3 kJ/mol